Calculated reactions, lowest barriers found (gas phase, electronic energies; products in contact; from a machine-learned potential, ±0.03 eV)

Start: C/C(N)=C(/C)SSC#N
- CC(=S)C(C)(N)N=C=S: Ea = 0.58 eV, ΔE = 0.15 eV  ([3,3] sigmatropic shift)
- CC(=[NH2+])C(C)=S.N#C[S-]: Ea = 1.14 eV, ΔE = 0.83 eV  (dissociation)